Lowest calculated barriers found (electronic energies, gas phase; reactants and products apart; closed-shell steps only)

**C=CC.FB(F)F**

| product | barrier (eV) | reaction energy (eV) |
|---|---|---|
| CC(F)CB(F)F | 1.33 ± 0.02 | 0.61 ± 0.02 |
| CC(CF)B(F)F | 1.70 ± 0.02 | 0.84 ± 0.02 |
| C/C=C/B(F)F.F | 2.18 ± 0.02 | 1.20 ± 0.02 |
| C=C(C)B(F)F.F | 2.32 ± 0.02 | 1.21 ± 0.02 |
| C=CCB(F)F.F | 2.64 ± 0.02 | 1.36 ± 0.02 |

**C/C=C/F.N**

| product | barrier (eV) | reaction energy (eV) |
|---|---|---|
| CCC(N)F | 2.44 ± 0.02 | -1.10 ± 0.02 |

**CSC(C)(N)[SiH3]**

| product | barrier (eV) | reaction energy (eV) |
|---|---|---|
| CSC(C)([NH3+])[SiH2-] | 2.42 ± 0.02 | 1.92 ± 0.02 |
| C=C([SiH3])SC.N | 3.13 ± 0.02 | 0.61 ± 0.02 |
| CSC1(C)N[SiH2]1.[H][H] | 3.41 ± 0.02 | 1.47 ± 0.02 |

**C=C/C=C/c1ccc(C(F)(F)F)cc1.O=CO**

| product | barrier (eV) | reaction energy (eV) |
|---|---|---|
| C=CCC(OC=O)c1ccc(C(F)(F)F)cc1 | 1.76 ± 0.05 | -0.35 ± 0.05 |

**C1=NC2=C(C1)S2.C[C@]1(O)N[C@@H]1F**

| product | barrier (eV) | reaction energy (eV) |
|---|---|---|
| O[C@@]1(C[C@H]2C[C@@H]3SC3=N2)N[C@@H]1F | 1.99 ± 0.04 | -2.26 ± 0.04 |

**C=CC.c1c[nH]cn1**

| product | barrier (eV) | reaction energy (eV) |
|---|---|---|
| C[C@H]1C[C@H]2C=N[C@@H]1N2 | 1.27 ± 0.02 | -0.25 ± 0.02 |
| CC(C)C1C=NC=N1 | 1.98 ± 0.03 | -0.43 ± 0.02 |
| C=CCC1NC=CN1 | 2.02 ± 0.03 | 0.50 ± 0.02 |
| C=CCC1CN=CN1 | 2.02 ± 0.02 | -0.08 ± 0.02 |
| C=CCC1CNC=N1 | 2.09 ± 0.02 | -0.09 ± 0.02 |
| CCCC1C=NC=N1 | 2.10 ± 0.02 | -0.37 ± 0.02 |

**CC(=O)O/C=C(/C)c1ccncc1**

| product | barrier (eV) | reaction energy (eV) |
|---|---|---|
| CC(=O)C1C=NC=C/C1=C(\C)C=O | 2.14 ± 0.04 | 1.21 ± 0.04 |
| CC1(c2ccncc2)COC(=O)C1 | 3.38 ± 0.10 | -0.53 ± 0.04 |

**C=C(C)C(C)C.C=CC(=C)C**

| product | barrier (eV) | reaction energy (eV) |
|---|---|---|
| CC1=CCC(C)(C(C)C)CC1 | 1.19 ± 0.02 | -1.77 ± 0.02 |